Ring opening, calculated (gas phase, no zero-point energy; closed-shell steps only)

(reaction energy; kcal/mol)
CC1=CN(Br)N1C → C/N=C(C)/C=N/Br: -38.6 ± 0.5
N[C@@]1(S)C=C[C@@H]1F → N/C(S)=C/C=C/F: -13.5 ± 0.5
C=C(SC)N1CS1 → C=S=NC(=C)SC: 8.1 ± 0.5
CC1ONNC1=O → C/C=C(\[O-])N[NH+]=O: 47.6 ± 2.1
CC1(N)NBS1 → C/C(N)=[NH+]\B[S-]: 5.2 ± 0.5